Lowest calculated barriers found (electronic energies, gas phase; products apart; ±0.6 kcal/mol)

Reactions of CPC(C)N(C)C(F)=S

| product | barrier (kcal/mol) | reaction energy (kcal/mol) | kind |
|---|---|---|---|
| C/C=P\C.C/N=C(\F)S | 45.7 | 28.6 |  |
| C/C=P/C.CNC(F)=S | 64.6 | 15.0 |  |
| CC(N(C)C=S)P(C)F | 65.4 | -25.3 |  |
| C.C/P=C\N(C)C(F)=S | 97.0 | 19.2 | loss of methane |